Computed reactant, transition state and product (gas phase, electronic energies; machine-learned potential, ±0.03 eV)

CC(C)(C)OC(O)CS → CC(C)(C)O.O=CCS

23
reactant, positions in Å
C 1.0 -1.7 0.2
C -0.1 -0.8 0.8
C -1.5 -1.2 0.3
C -0.1 -0.8 2.3
O 0.2 0.5 0.4
C 0.0 0.9 -0.9
O -1.3 1.4 -1.1
C 1.1 2.0 -1.2
S 1.1 2.5 -2.9
H 1.9 -1.4 0.6
H 0.8 -2.8 0.5
H 1.0 -1.7 -0.9
H -2.3 -0.6 0.7
H -1.7 -2.3 0.6
H -1.5 -1.2 -0.8
H -0.9 -0.2 2.7
H 0.9 -0.5 2.7
H -0.2 -1.9 2.7
H 0.1 0.1 -1.6
H -1.4 2.1 -0.4
H 2.1 1.5 -1.0
H 1.0 2.8 -0.5
H -0.2 2.8 -3.0

23
transition state, 1.85 eV above the reactant
C 1.0 -1.5 0.4
C -0.2 -0.8 0.8
C -1.5 -1.3 0.2
C -0.3 -0.7 2.4
O -0.0 0.6 0.4
C -0.1 1.0 -1.2
O -1.2 1.7 -1.1
C 1.2 1.8 -1.4
S 1.2 2.4 -3.1
H 1.9 -1.1 0.8
H 1.0 -2.6 0.8
H 1.1 -1.6 -0.7
H -2.4 -0.7 0.5
H -1.6 -2.4 0.6
H -1.4 -1.4 -0.9
H -1.2 -0.1 2.6
H 0.6 -0.3 2.8
H -0.5 -1.7 2.8
H -0.1 0.1 -1.7
H -1.0 1.2 0.2
H 2.1 1.1 -1.3
H 1.3 2.6 -0.7
H 0.0 3.0 -3.1

23
product, 0.32 eV relative to the reactant
C 1.3 -1.8 0.8
C 0.0 -1.0 1.1
C -1.2 -1.6 0.4
C -0.2 -0.8 2.6
O 0.3 0.3 0.5
C -0.6 1.5 -1.9
O -1.6 1.9 -1.3
C 0.7 2.2 -1.9
S 1.1 2.6 -3.6
H 2.1 -1.3 1.3
H 1.2 -2.8 1.2
H 1.4 -1.8 -0.3
H -2.1 -1.0 0.6
H -1.4 -2.6 0.9
H -1.0 -1.7 -0.6
H -1.1 -0.2 2.8
H 0.7 -0.4 3.1
H -0.3 -1.8 3.1
H -0.7 0.6 -2.5
H -0.5 0.9 0.7
H 1.4 1.6 -1.5
H 0.6 3.1 -1.3
H 0.1 3.4 -3.8

Changing bonds at start, saddle and product (Å; atoms numbered as listed): O5–C6 1.40, 1.64, 2.85; O7–H20 0.96, 1.34, 2.51; O5–H20 2.39, 1.15, 0.96


CO/C(O)=C(\O)SC → CO/C([O-])=C(\O)[SH+]C ([1,4] hydrogen shift)

16
reactant, positions in Å
C -2.5 1.3 -0.8
O -1.8 0.3 -0.1
C -0.6 -0.0 -0.4
O -0.2 0.6 -1.5
C 0.2 -0.9 0.3
O -0.3 -1.3 1.5
S 1.8 -1.3 -0.2
C 2.8 -0.4 0.9
H -3.5 1.4 -0.3
H -2.6 1.0 -1.8
H -2.0 2.2 -0.7
H 0.7 0.3 -1.7
H -0.5 -2.3 1.4
H 2.6 -0.7 1.9
H 2.7 0.7 0.8
H 3.8 -0.6 0.7

16
transition state, 1.13 eV above the reactant
C -2.5 1.3 -0.8
O -1.8 0.3 0.0
C -0.5 0.0 -0.3
O 0.0 0.6 -1.3
C 0.1 -1.0 0.4
O -0.4 -1.6 1.5
S 1.7 -1.3 -0.2
C 2.8 -0.1 0.7
H -3.5 1.4 -0.3
H -2.5 1.0 -1.8
H -1.9 2.2 -0.7
H 1.3 -0.4 -1.2
H -1.0 -2.3 1.2
H 2.9 -0.4 1.7
H 2.3 0.9 0.6
H 3.8 -0.2 0.2

16
product, 1.05 eV relative to the reactant
C -2.5 1.4 -0.4
O -1.8 0.2 0.2
C -0.5 0.1 -0.2
O 0.0 0.8 -1.0
C 0.1 -1.1 0.4
O -0.5 -1.9 1.3
S 1.7 -1.4 -0.1
C 2.7 -0.0 0.4
H -3.4 1.4 0.1
H -2.5 1.3 -1.5
H -1.9 2.3 -0.1
H 1.7 -1.1 -1.4
H -1.1 -2.5 0.9
H 2.9 -0.1 1.4
H 2.2 0.9 0.1
H 3.7 -0.1 -0.2

Bond lengths, start to saddle to product (Å; atoms in order): O4–H12 0.97, 1.68, 2.57; S7–H12 2.37, 1.40, 1.35